Loss of methanethiol, calculated (gas phase, electronic energies; closed-shell steps only; ±0.02 eV)

barrier in eV
CS[C@@](N)(O)[C@H](O)CO | CS.NC(=O)C(O)CO | 1.35
CS/C(O)=C(/N)C(C)O | CC(O)C(N)=C=O.CS | 2.21
CSC(C)([SiH3])SC | C=C([SiH3])SC.CS | 2.63
CSC(C)([SiH3])SC | CS.CSC(C)=[SiH2] | 3.00
CSSCCCP | CS.PCCC=S | 3.11
CCC(CCl)SC | CC/C=C/Cl.CS | 3.27